Calculated reactions (electronic energies, gas phase; relative to separate molecules; closed-shell steps only)

CC[C@H]1CO[C@](C)(S)ON1
* CCC(CO)NOC(C)=S, barrier 37 ± 1 kcal/mol
* CCC(COC(C)=S)NO, barrier 39 ± 1 kcal/mol
* C=C1OCC(CC)NO1.S, barrier 54 ± 1 kcal/mol  (loss of hydrogen sulfide)
* CCC1COC(C)(S)[NH+]1[O-], barrier 63 ± 2 kcal/mol  ([1,2] shift of a group)
* C=C(S)OCC(CC)NO, barrier 71 ± 1 kcal/mol
* C=C(CC)NOC(C)(O)S, barrier 90 ± 1 kcal/mol


C=NOC1(C)CN(O)C1
* C=NO.C=NOC(=C)C, barrier 51 ± 2 kcal/mol  (retro-[2+2] cycloaddition)
* C=NOC1(C)C=NC1.O, barrier 63 ± 1 kcal/mol  (loss of water)
* C=C1CN(O)C1.CN=O, barrier 66 ± 1 kcal/mol
* CC1=CN(O)C1.CN=O, barrier 67 ± 1 kcal/mol
* C=NOC(C)(C)CN=O, barrier 94 ± 1 kcal/mol


C=CN(O)C(C)C(=O)Br
* C[C@H]1C(=O)C[C@H](Br)N1O, barrier 28 ± 1 kcal/mol
* Br.C=CN1OC(=O)C1C, barrier 38 ± 1 kcal/mol  (loss of hydrogen bromide)
* C/C=C(/Br)OC/C=N/O, barrier 44 ± 1 kcal/mol  ([3,3] sigmatropic shift)
* C/C=N\O.C=CC(=O)Br, barrier 47 ± 1 kcal/mol
* C/C=C(/Br)OC/C=N\O, barrier 48 ± 1 kcal/mol  ([3,3] sigmatropic shift)
* C=C/N=C(/C)C(=O)Br.O, barrier 63 ± 1 kcal/mol  (loss of water)
* C=C=NC(C)C(=O)Br.O, barrier 77 ± 2 kcal/mol  (loss of water)


CC1NCC(=O)S1
* C/C=N/CC(=O)S, barrier 34 ± 1 kcal/mol
* CC(=S)NCC=O, barrier 69 ± 1 kcal/mol
* CC(S)NC=C=O, barrier 77 ± 1 kcal/mol


O=NCC1[CH-][N+]#COC1
* O=NC[C@H]1C=N[C@@H]2O[C@H]12, barrier 34 ± 1 kcal/mol
* O=NCC1=CN=COC1, barrier 42 ± 1 kcal/mol  (hydrogen shift)
* O/N=C/C1[CH-][N+]#COC1, barrier 61 ± 1 kcal/mol  ([1,3] hydrogen shift)


C=C(S)C(C)=N.O=C1C=C1
* CC(=N)C(=S)CC1CC1=O, barrier 21 ± 1 kcal/mol  (addition)
* CC(=N)C(=S)CC1(O)C=C1, barrier 24 ± 1 kcal/mol  (addition)
* C=C(SC1(O)C=C1)C(C)=N, barrier 26 ± 1 kcal/mol  (addition)
* CC1=C(S)COC2(C=C2)N1, barrier 26 ± 1 kcal/mol  ([4+2] cycloaddition)
* C/C(N)=C(\S)CC1=CC1=O, barrier 31 ± 1 kcal/mol  (addition)
* C/C(S)=C(/C)NC1=CC1=O, barrier 37 ± 1 kcal/mol  (addition)
* C=C(S)/C(C)=N\C1(O)C=C1, barrier 40 ± 1 kcal/mol  (addition)


C1NO[C@H]2O[C@@H]12.O/C=C/C(O)Cl
* O[C@@H](Cl)C[C@@H](O)N1C[C@@H]2O[C@@H]2O1, barrier 44 ± 1 kcal/mol  (addition)
* O=CC[C@H](O)O[C@H]1CNO[C@@H]1Cl, barrier 61 ± 1 kcal/mol
* O[C@@H](C[C@H](O)Cl)N1C[C@@H]2O[C@@H]2O1, barrier 67 ± 1 kcal/mol  (addition)


C=CSSC=C
* S=CCCC=S, barrier 20 ± 1 kcal/mol  ([3,3] sigmatropic shift)
* C=CCC=S=S, barrier 44 ± 1 kcal/mol  ([1,4] shift of a group)
* C=C=S.CC=S, barrier 47 ± 1 kcal/mol


CC(N)OCOC(C)(C)F
* C=C(C)OCOC(C)N.F, barrier 48 ± 1 kcal/mol  (loss of hydrogen fluoride)
* C=O.CC(N)OC(C)(C)F, barrier 53 ± 1 kcal/mol  (loss of formaldehyde)
* C=COCOC(C)(C)F.N, barrier 73 ± 1 kcal/mol  (loss of ammonia)
* CC(N)=O.COC(C)(C)F, barrier 89 ± 1 kcal/mol
* C.CC(C)(F)OCOC=N, barrier 96 ± 2 kcal/mol  (loss of methane)


CCN(CC=N)OC#CC=O
* CC/N=C/C=N.O=C=CC=O, barrier 11 ± 1 kcal/mol
* C/C=N/CC=N.O=C=CC=O, barrier 15 ± 1 kcal/mol


CCOC1=CCC=C1F
* CCOC1=C(F)CC=C1, barrier 36 ± 1 kcal/mol  ([1,5] hydrogen shift)
* CCOC1=C(F)C=CC1, barrier 36 ± 1 kcal/mol  ([1,5] hydrogen shift)
* C=C.O=C1CCC=C1F, barrier 48 ± 1 kcal/mol  (loss of ethylene)
* FC1=C2OCCC2CC1, barrier 86 ± 1 kcal/mol


C=C1CC2=C1CSCO2
* C=C1CC(=O)C1=C.C=S, barrier 34 ± 1 kcal/mol  (retro-[4+2] cycloaddition)
* C=C=C1CSCOC1=C, barrier 40 ± 1 kcal/mol  (ring opening)
* C[C@]12C[C@]13OCSC=C23, barrier 77 ± 1 kcal/mol
* CC1=CC2=C1CSCO2, barrier 85 ± 1 kcal/mol  ([1,3] hydrogen shift)